Calculated reaction energies (electronic energies, gas phase; relative to separate molecules; ±0.8 kcal/mol)

N[CH3:3].c1ccc([C:2]2=[CH:1]C2)cc1>>N[CH2:3][C:2]1(c2ccccc2)C[CH2:1]1
broken C3-H4; formed C1-H4, C2-C3
ΔE = -47.7 kcal/mol

C[NH2:3].c1cc[cH:2]c(C2=[CH:1]C2)c1>>C[NH:3][CH:2]1C=CC=CC1=C1C[CH2:1]1
broken N3-H4; formed C1-H4, C2-N3
ΔE = 0.9 kcal/mol